Calculated relative energies of isomers, kJ/mol (electronic energies, gas phase; best shapes found)

C=C1C(=O)/C(=N/O)C(=N)C1C  0
C=C(CC)C(=O)/C(C#N)=N/O  32 ± 3
C=C(CC)/C(O)=C(/C#N)N=O  90 ± 3
CCC1=C2OC(=N)C2=NOC1  155 ± 3
C=C(CC)C(=O)C(=C=N)N=O  162 ± 3
CCC12CC(=N)C(=NO1)C2=O  259 ± 3

N=CC(C=C=O)N=O  0
O=C=CN/C=C\N=O  8 ± 2
C#COC1NC=NO1  26 ± 2
C#COC1N/C1=N/O  220 ± 2
C#CO[C@H]1N[C@H]1N=O  229 ± 2

CCC1COCC1=[OH+]  0
COCC1CCC1=[OH+]  29 ± 1
C[OH+]CC1CCC1=O  30 ± 1
COCC1(C=[OH+])CC1  34 ± 1
C[OH+]CC1CC=C1O  97 ± 1
C=[O+]C[C@H]1CC[C@H]1O  99 ± 1
C=[O+]C[C@H]1CC[C@@H]1O  104 ± 1

CN1C(=O)[C@@](Cl)(C=O)[C@@H]2CN21  0
C/N=N/[C@H]1C[C@@]1(C=O)C(=O)Cl  28 ± 3
C=NN1CC1/C(=C\O)C(=O)Cl  48 ± 3
CN[C@](C=O)(C(=O)Cl)[C@@H]1C=N1  74 ± 3
CN1N2C[C@H]2[C@@]1(C=O)C(=O)Cl  141 ± 3

CCB1CCNC(NC)C1  0
CC[C@H]1BCCN[C@H]1NC  47 ± 3
CCC1=[BH-]CC[NH2+]C1NC  147 ± 3

CCC(SO)/C(C)=N\C  0
C=C(NC)C(CC)SO  5 ± 3
C=C(NC)C(C)CSO  16 ± 3
CCC1C(NC)CS1=O  35 ± 3